Isomers by computed energy, kJ/mol (gas phase, electronic energies; best shapes found; from a machine-learned potential, ±3 kJ/mol)

NC/C(=C/F)COC(N)=O  0
N/C=C1\CO[C@@](N)(O)[C@H]1F  26
N[C@@H]1/C(=C/F)CO[C@]1(N)O  46
N=C(O)OC/C(=C\F)CN  74

---

N=COC/C=N/N  0
C=CN(N)NC=O  50
C=CN(N)/C=N/O  142
C=CN(N)C1NO1  216

---

CO/N=C(\N)NCN  0
CON/C(N)=N/CN  46
CO/N=C(/[NH3+])[N-]CN  182

---

CCC(C)=C=C(O)F  0
CCC1(C)O/C1=C/F  41
CCC(C)(O)C#CF  80

---

C=C(S)C1CC(=O)NC1=O  0
C=C1SC(=O)CC1C(N)=O  3
C=C1SC(=O)CC1C(=N)O  55
C=C1S[C@@]2(O)C[C@@H]1C(=O)N2  60

---

N[C@H](C=O)[C@@](O)(Cl)C=O  0
N[C@@H](C(=O)C=O)[C@@H](O)Cl  9
N[C@@H]1[C@H](Cl)O[C@]1(O)C=O  42
N=CC(Cl)O/C(O)=C/O  109
N[C@@H]1[C@H](Cl)O[C@@]12O[C@@H]2O  116